Calculated reaction energies (gas phase, no zero-point energy; products apart; closed-shell steps only; ±0.7 kcal/mol)

# NC1CNN=C1[SiH2]CNS
1. [NH3+]C1C[N-]N=C1[SiH2]CNS; ΔE = 33.7 kcal/mol  ([1,4] hydrogen shift)
2. C=[NH+][N-]/C(=C\N)[SiH2]CNS; ΔE = 31.6 kcal/mol  (ring opening)
3. N=CC(N)C(=N)[SiH2]CNS; ΔE = 1.3 kcal/mol
4. NC1=C([SiH2]CNS)[N-][NH2+]C1; ΔE = 41.2 kcal/mol  (hydrogen shift)
5. N.SNC[SiH2]c1cc[nH]n1; ΔE = -13.0 kcal/mol  (loss of ammonia)
6. C=C(N)C(N=N)[SiH2]CNS; ΔE = 20.3 kcal/mol
7. CN/N=C(\C=N)[SiH2]CNS; ΔE = 12.2 kcal/mol